Retro-[3+2] cycloaddition: 4 computed examples (electronic energies, gas phase; ±0.5 kcal/mol)

(barrier; kcal/mol)
CC1=NC(C)(C)NO1 → CC#N.CC(C)=[NH+][O-]: 38.3
O=CP1COCN1 → C=O.C=[NH+]/P=C\[O-]: 36.4
OC1(F)OCNS1 → C=[NH+][S-].O=C(O)F: 24.9
CC1(Br)N=NON1 → C/C(Br)=[NH+]/[O-].N#N: 1.8